Easiest reactions found, calculated (gas phase, electronic energies; products apart; closed-shell steps only; from a machine-learned potential)

# N/C(O)=C(\N)C=O
- NC(=O)/C(N)=C\O: barrier 3.2 ± 0.5 kcal/mol, ΔE = -5.6 ± 0.5 kcal/mol
- N/C(=C\[O-])C([NH3+])=O: barrier 50.7 ± 0.5 kcal/mol, ΔE = 24.9 ± 0.5 kcal/mol
- N=C(O)C(=N)C=O.[H][H]: barrier 78.5 ± 0.5 kcal/mol, ΔE = 43.4 ± 0.5 kcal/mol

# C=C/C=C(/C=O)CC(=O)O
- C/C=C\C(C=O)=C\C(=O)O: barrier 39.4 ± 0.4 kcal/mol, ΔE = 5.0 ± 0.4 kcal/mol
- C=C(C=O)/C=C\CC(=O)O: barrier 48.6 ± 0.5 kcal/mol, ΔE = 5.0 ± 0.4 kcal/mol
- C=C/C=C1\CC(=O)OC1O: barrier 50.0 ± 0.4 kcal/mol, ΔE = 0.7 ± 0.4 kcal/mol
- C=CCC(=C)C=O.O=C=O: barrier 52.9 ± 0.4 kcal/mol, ΔE = -0.5 ± 0.4 kcal/mol
- CC1C=C(C=O)C=C(O)O1: barrier 67.6 ± 0.5 kcal/mol, ΔE = 9.4 ± 0.4 kcal/mol
- C=C[C@@H]1OC(=O)C[C@@H]1C=O: barrier 74.5 ± 0.4 kcal/mol, ΔE = 2.2 ± 0.4 kcal/mol
- C=C/C=C(\C)C=O.O=C=O: barrier 76.7 ± 0.4 kcal/mol, ΔE = -4.4 ± 0.4 kcal/mol

# COCCN(C)N
- C/N=C/COC.N: barrier 65.5 ± 2.1 kcal/mol, ΔE = -11.3 ± 0.5 kcal/mol
- COC(C)N(C)N: barrier 106.4 ± 2.1 kcal/mol, ΔE = -6.8 ± 0.5 kcal/mol

# C=C/C=C(/C(=O)N(C)C)c1cccs1
- CN(C)C(=O)C1=C2SC=CC2CC=C1: barrier 34.9 ± 1.0 kcal/mol, ΔE = -3.1 ± 1.0 kcal/mol